Easiest reactions found, calculated (electronic energies, gas phase; reactants and products apart; closed-shell steps only; ±3 kJ/mol)

{"reactant": "FCOC(F)(F)F.O=CO", "reactions_kj_mol": [{"product": "F.O=COCOC(F)(F)F", "barrier": 232, "reaction_energy": 3}, {"product": "F.O=COC(F)(F)OCF", "barrier": 246, "reaction_energy": 26}, {"product": "OC(F)OCOC(F)(F)F", "barrier": 293, "reaction_energy": -6}, {"product": "OC(OCF)OC(F)(F)F", "barrier": 303, "reaction_energy": 1}, {"product": "OC(O)C(F)OC(F)(F)F", "barrier": 336, "reaction_energy": -11, "type": "addition"}]}